Isomers by computed energy, kcal/mol (electronic energies, gas phase; best shapes found; from a machine-learned potential, ±0.5 kcal/mol)

| isomer | energy |
|---|---|
| C=C(C)CC(C)Cl | 0.0 |
| C=C(C)C(Cl)CC | 0.2 |
| CC/C=C(/C)CCl | 2.4 |
| CC1(C)CCC1Cl | 2.5 |

---

| isomer | energy |
|---|---|
| C=CC=C=C(N)C=O | 0.0 |
| C=C/C=C1\OC=C1N | 18.9 |
| C=C/C=C\OC=C=N | 22.7 |
| NC1=C(C2C=C2)OC1 | 52.6 |